Calculated reaction energies (electronic energies, gas phase; relative to separate molecules; products apart, ions in contact; from a machine-learned potential)

CCC1(Br)CN(N)C(N)=N1
  CCC1=[N+]=C(N)N(N)C1.[Br-]   ΔE = -0.13 ± 0.03 eV  (dissociation)
  CCC1(Br)C[NH+](N)C(=N)[N-]1   ΔE = +1.14 ± 0.03 eV  ([1,3] hydrogen shift)
  C/C=C(/Br)CN(N)C(=N)N   ΔE = +0.83 ± 0.03 eV

FC(Cl)(CS)N1NN1
  [NH-]/[NH+]=N\C(F)(Cl)CS   ΔE = -1.16 ± 0.02 eV  (ring opening)
  Cl.FC(C=S)N1NN1   ΔE = +0.89 ± 0.02 eV  (loss of hydrogen chloride)

FC1CC=C1S.O=C1NC=C1F
  O=C1NC[C@@]1(F)[C@@H]1C[C@H](F)C1=S   ΔE = -2.20 ± 0.04 eV  (addition)
  [O-]C1=C(F)[C@@H]([C@@H]2C[C@@H](F)C2=[SH+])N1   ΔE = +0.58 ± 0.09 eV  (addition)
  O=C1N[C@@H]([C@@]2(S)C=C[C@H]2F)[C@@H]1F   ΔE = -1.86 ± 0.04 eV  (addition)
  N=C[C@@H](F)C(=O)SC1=CC[C@@H]1F   ΔE = -1.76 ± 0.04 eV
  OC1=C(F)[C@@H](SC2=CC[C@@H]2F)N1   ΔE = -0.39 ± 0.04 eV  (addition)

C#CC1(C)SS1.CC(=N)C(=N)N
  C=C(NC(=N)C(C)=N)C1(C)SS1   ΔE = -1.55 ± 0.04 eV  (addition)
  CC(=N)C(=N)N/C=C/C1(C)SS1   ΔE = -1.75 ± 0.04 eV  (addition)
  C=C(NC(=C)C1(C)SS1)C(=N)N   ΔE = -1.31 ± 0.04 eV  (addition)
  CC(=N)/C(N)=N/CC(=S)C(C)=S   ΔE = -1.54 ± 0.04 eV

ClC1C=CN1
  N=C/C=C/Cl   ΔE = -0.86 ± 0.02 eV  (ring opening)
  C1=CN=C1.Cl   ΔE = +1.98 ± 0.02 eV  (loss of hydrogen chloride)
  ClC1=[NH+][CH-]C1   ΔE = +1.28 ± 0.02 eV  ([1,2] hydrogen shift)
  Cl[C@@H]1[C@H]2N[C@@H]12   ΔE = +1.19 ± 0.02 eV

C=C=C(CCO)NC
  C=CC(=C)NC.C=O   ΔE = +0.10 ± 0.02 eV  (loss of formaldehyde)
  CNC1=C(C)OCC1   ΔE = -1.09 ± 0.02 eV
  C=C=C(C=C)NC.O   ΔE = +0.38 ± 0.02 eV  (loss of water)